Computed reactions, easiest found (gas phase, electronic energies; reactants and products apart; closed-shell steps only; from a machine-learned potential)

C#CNCOC.C[C@H](O)[C@@H]1CN1
  C=C(NCOC)O[C@@H](C)[C@@H]1CN1   barrier 200 ± 4 kJ/mol   ΔE -150 ± 4 kJ/mol  (addition)


C1OC[C@H]([C@@H]2CO2)O1
  CC(=O)C1COCO1   barrier 261 ± 8 kJ/mol   ΔE -116 ± 1 kJ/mol
  O=CCC1COCO1   barrier 261 ± 9 kJ/mol   ΔE -93 ± 1 kJ/mol
  OC/C=C1/COCO1   barrier 287 ± 2 kJ/mol   ΔE -58 ± 1 kJ/mol
  OCOC/C=C1/CO1   barrier 343 ± 1 kJ/mol   ΔE 64 ± 1 kJ/mol
  O=COCCC1CO1   barrier 350 ± 8 kJ/mol   ΔE -77 ± 1 kJ/mol
  C1=C/OCOCOC/1   barrier 351 ± 2 kJ/mol   ΔE 51 ± 1 kJ/mol
  C[C@@H](OC=O)[C@@H]1CO1   barrier 355 ± 8 kJ/mol   ΔE -86 ± 1 kJ/mol


CC#CC1=CC1.COO
  COOC(C)=C=C1CC1   barrier 213 ± 2 kJ/mol   ΔE -128 ± 2 kJ/mol  (addition)


C=P(C)(C)C.CC(=O)C1=CC1
  C=P(C)(C)CC1(C(C)=O)CC1   barrier 68 ± 3 kJ/mol   ΔE -217 ± 3 kJ/mol  (addition)


C[C@@H]([C@@H](N)CO)[C@H](O)F
  C[C@H](C=O)[C@@H](N)CO.F   barrier 198 ± 3 kJ/mol   ΔE 43 ± 3 kJ/mol  (loss of hydrogen fluoride)
  CCC(N)CO.O=CF   barrier 380 ± 3 kJ/mol   ΔE 41 ± 3 kJ/mol


CS(=O)C1=CC1.N
  C[S+](O)[C-]1CC1N   barrier 51 ± 2 kJ/mol   ΔE -36 ± 2 kJ/mol  (addition)